Loss of ethane, calculated barrier and reaction energy (electronic energies, gas phase; products apart, ions in contact; closed-shell steps only; machine-learned potential)

(barrier, reaction energy; kJ/mol)
CCC(O)CSN>>CC.NSCC=O  387 ± 2  69 ± 2
CCO/C(C)=C(/C)NOC>>CC.CO/N=C(\C)C(C)=O  216 ± 9  -65 ± 3
CCC(=N)CC(N)OC>>CC.COC(N)CC#N  425 ± 3  25 ± 3
CC/C=[O+]/C>>C1=[O+]C1.CC  297 ± 1  255 ± 1